Calculated relative energies of isomers, kJ/mol (gas phase, electronic energies; best shapes found; ±2 kJ/mol)

isomer,energy
COC(=O)CC(N)Cl,0
COC(=O)C(Cl)CN,37
CO/C(O)=C(\Cl)CN,131
CO[C@]1(O)NC[C@H]1Cl,141
CO[C@]1(O)NC[C@@H]1Cl,147